Isomers, calculated energies in kcal/mol (gas phase, no zero-point energy; best shapes found; from a machine-learned potential, ±0.7 kcal/mol)

COCC[SiH2]OS(C)=O  0
COCC[SiH2]S(C)(=O)=O  23
COCC[SiH]=S(C)(=O)O  60
C=S(=O)(O)[SiH2]CCOC  67

C=C([C@@H](C)C=N)[C@@](C)(O)F  0
C=C1[C@@H](C)CNO[C@@]1(C)F  27
C=C(C)C(=C)C(C)(F)ON  41
C[C@H]1CN2O[C@@](C)(F)[C@]12C  46
C/C(F)=C(/C)C(C)CN=O  47